Calculated barriers (electronic energies, gas phase; closed-shell steps only; from a machine-learned potential, ±3 kJ/mol)

reaction, barrier (kJ/mol)
NC#C/C(F)=C/[SiH3]>>NC=C=C(F)C=[SiH2],255
NC#C/C(F)=C/[SiH3]>>N=C=C=C(F)C[SiH3],257
NC#C/C(F)=C/[SiH3]>>NC#CC1(F)C[SiH2]1,335
C=CN(C)C(C)C(=O)O>>C/C=[N+](/C)C(C)C(=O)[O-],104
C=CN(C)C(C)C(=O)O>>C/C=C(\O)OC/C=N/C,238
C=CN(C)C(C)C(=O)O>>C/C=C(/O)OC/C=N\C,254
C=CN(C)C(C)C(=O)O>>C=CN=C.CC=C(O)O,290
C=CN(C)C(C)C(=O)O>>C=CC(=O)O.C=CNC,309
C=CN(C)C(C)C(=O)O>>C=CN(C)CC.O=C=O,317
C=CN(C)C(C)C(=O)O>>C=C=NC.CC=C(O)O,336